Computed reactions, easiest found (electronic energies, gas phase; from a machine-learned potential, ±0.02 eV)

reactant: NC12COC=C1C2
product: C=C(N)C(=C)C=O
barrier: 0.89 eV
reaction energy: -2.20 eV

reactant: NC12COC=C1C2
product: N=C1CC=COC1
barrier: 1.58 eV
reaction energy: -2.23 eV

reactant: NC12COC=C1C2
product: NC1=CC=COC1
barrier: 2.15 eV
reaction energy: -2.25 eV